Calculated barriers (gas phase, electronic energies; closed-shell steps only; from a machine-learned potential)

C/[CH:1]=C1\C[CH:2]([OH:3])[N:4]1N → C[CH2:1]/C(C[CH:2]=[O:3])=[N:4]\N (rearrangement): broken C2-N4, O3-H5; formed C1-H5; activation energy 40.4 ± 0.6 kcal/mol

C/C=C1/N(N)[CH:2]([OH:3])[CH2:1]1 → C/C=C(/N(N)[CH:2]=[O:3])[CH3:1] (rearrangement): broken C1-C2, O3-H4; formed C1-H4; activation energy 59.0 ± 0.6 kcal/mol

NCC(CC[CH2:2][SiH3:3])[OH:1] → NCC(CC[CH3:2])[O:1][SiH3:3] (rearrangement): broken O1-H4, C2-Si3; formed O1-Si3, C2-H4; activation energy 57.8 ± 0.6 kcal/mol

N[CH2:1][CH:2](CCC[SiH3])[OH:3] → N/[CH:1]=[CH:2]/CCC[SiH3].[OH2:3] (loss of water): broken C1-H4, C2-O3; formed O3-H4; activation energy 75.1 ± 0.6 kcal/mol

NC[CH:1](CC[CH2:3][SiH3:4])[OH:2] → NC[CH:1]1CC[CH2:3]1.[OH:2][SiH3:4] (fragmentation): broken C1-O2, C3-Si4; formed C1-C3, O2-Si4; activation energy 83.8 ± 2.1 kcal/mol

N[CH2:1][CH:2](CCC[SiH3])[OH:3] → N[CH3:1].[SiH3]CCC[CH:2]=[O:3] (loss of methylamine): broken C1-C2, O3-H4; formed C1-H4; activation energy 88.9 ± 0.6 kcal/mol

NC[CH:1]([OH:2])[CH2:3]CC[SiH3] → NC[CH:1]=[O:2].[SiH3]CC[CH3:3] (fragmentation): broken C1-C3, O2-H4; formed C3-H4; activation energy 89.3 ± 0.6 kcal/mol

O[CH:3](CCC[SiH3])[CH2:2][NH2:1] → O[CH2:3]CCC[SiH3].[NH:1]=[CH2:2] (fragmentation): broken N1-H4, C2-C3; formed C3-H4; activation energy 109.4 ± 0.6 kcal/mol

C[C@H:1]([SH:2])[C@@H:3](C)C=[O:4] → C/[CH:3]=C/[OH:4].C[CH:1]=[S:2] (fragmentation): broken C1-C3, S2-H5; formed O4-H5; activation energy 40.5 ± 0.5 kcal/mol

C[C@@H]([C@@H](C)[CH:2]=[O:3])[SH:1] → C[C@H]1[C@@H](C)[C@H:2]([OH:3])[S:1]1 (rearrangement): broken S1-H4; formed S1-C2, O3-H4; activation energy 46.4 ± 0.5 kcal/mol

C[C@H:1]([SH:2])[C@@H:3](C)C=O → C/[CH:1]=[C:3](/C)C=O.[SH2:2] (loss of hydrogen sulfide): broken C1-S2, C3-H4; formed S2-H4; activation energy 66.9 ± 0.5 kcal/mol

C[C@H](S)[C@@H:1](C)C=[O:2] → CC(S)/[C:1](C)=C\[OH:2] ([1,3] hydrogen shift): broken C1-H3; formed O2-H3; activation energy 72.9 ± 0.5 kcal/mol

C[C@H](S)[C@@H:1](C)C=[O:2] → CC(S)/[C:1](C)=C/[OH:2] ([1,3] hydrogen shift): broken C1-H3; formed O2-H3; activation energy 73.8 ± 0.5 kcal/mol

N[C@@H:3](N=[S:4])[C@@H:2](Cl)[NH2:1] → Cl[CH:2]=[NH:1].N/[CH:3]=N/[SH:4] (fragmentation): broken N1-H5, C2-C3; formed S4-H5; activation energy 21.5 ± 2.1 kcal/mol

N[C@H](Cl)[C@@H:1](N)[N:2]=S → NC(Cl)/[C:1](N)=[NH+:2]/[S-] ([1,2] hydrogen shift): broken C1-H3; formed N2-H3; activation energy 30.1 ± 2.1 kcal/mol

Cl[C@@H:2]([NH2:1])[C@H:3](N=[S:5])[NH2:4] → Cl[CH:2]=[NH:1].N(=[CH:3]/[NH2:4])/[SH:5] (fragmentation): broken N1-H6, C2-C3, N4-H7; formed N4-H6, S5-H7; activation energy 36.7 ± 2.1 kcal/mol

N[C@H](Cl)[C@@H:1](N)N=[S:2] → NC(Cl)/[C:1](N)=N\[SH:2] ([1,3] hydrogen shift): broken C1-H3; formed S2-H3; activation energy 49.8 ± 2.1 kcal/mol